Calculated reaction energies (gas phase, no zero-point energy; reactants and products apart; closed-shell steps only; ±0.5 kcal/mol)

O/C=C\C(F)(F)F

| product | reaction energy (kcal/mol) |
|---|---|
| F.O=CC=C(F)F | 20 |
| O=CCC(F)(F)F | -6 |
| OC(F)C=C(F)F | 14 |
| F.OC=C=C(F)F | 48 |
| C#CC(F)(F)F.O | 38 |

CP(C)C.O/C=C/S

| product | reaction energy (kcal/mol) |
|---|---|
| C.CP(C)O/C=C/S | -10 |
| CP(C)CC(O)CS | -21 |

O/C=C/c1ccc(C(F)(F)F)cc1.c1cc[nH]c1

| product | reaction energy (kcal/mol) |
|---|---|
| O[C@@H]1C=C2C=CC(C(F)(F)F)=C[C@@H]2[C@H]2NC=C[C@H]21 | 11 |